Calculated reactions, lowest barriers found (gas phase, electronic energies; relative to separate molecules; products apart, ions in contact; closed-shell steps only)

Reactions of O=C(CS)CC(O)[N+](=O)[O-]

| product | barrier (kcal/mol) | reaction energy (kcal/mol) | kind |
|---|---|---|---|
| O=CCC(=O)CS.O=NO | 25.8 ± 0.7 | 11.8 ± 0.7 |  |
| O=NOC(O)CC(=O)CS | 44.5 ± 0.7 | -3.6 ± 0.7 | [1,2] shift of a group |
| C=CO.O=NOC(=O)CS | 54.6 ± 0.7 | 18.3 ± 0.7 |  |
| O=C(CS)C/C(O)=[N+](/[O-])O | 69.0 ± 0.7 | 9.8 ± 0.7 | [1,3] hydrogen shift |
| O=C1CO[N+](=O)C(O)C1.[SH-] | 72.5 ± 2.1 | 61.4 ± 2.1 |  |

---

Reactions of OC[C@@]1(F)CC[C@H]2C[C@H]21

| product | barrier (kcal/mol) | reaction energy (kcal/mol) | kind |
|---|---|---|---|
| F.O/C=C1\CC[C@H]2C[C@@H]12 | 58.6 ± 0.6 | 14.8 ± 0.7 | loss of hydrogen fluoride |
| F.OCC1=CC[C@H]2C[C@@H]12 | 59.3 ± 0.6 | 17.8 ± 0.6 | loss of hydrogen fluoride |
| C=O.F[C@@H]1CC[C@H]2C[C@H]21 | 99.3 ± 0.6 | 23.2 ± 0.6 | loss of formaldehyde |

---

Reactions of C=C/C(=C\CC)C(N)(F)CS

| product | barrier (kcal/mol) | reaction energy (kcal/mol) | kind |
|---|---|---|---|
| C/C=C1\[C@@H](CC)SC[C@]1(N)F | 50.4 ± 0.8 | -16.6 ± 0.8 |  |
| C=C[C@@H]1[C@@H](CC)SC[C@@]1(N)F | 60.5 ± 0.8 | -16.2 ± 0.8 |  |
| C=C[C@@H]1[C@@H](CC)SC[C@]1(N)F | 60.5 ± 2.1 | -16.9 ± 0.8 |  |
| CC=C=CCC.N=C(F)CS | 71.6 ± 0.8 | 32.0 ± 0.8 |  |
| CC/C=C1\CCNC1(F)CS | 85.0 ± 2.1 | -8.2 ± 0.8 |  |

---

Reactions of C#CCC(C)(N)CSC=N

| product | barrier (kcal/mol) | reaction energy (kcal/mol) | kind |
|---|---|---|---|
| C#CC[C@@]1(C)CS[C@@H](N)N1 | 49.5 ± 0.7 | -7.4 ± 0.7 |  |
| C#CC/C(C)=C\SC=N.N | 67.2 ± 0.7 | 17.9 ± 0.7 | loss of ammonia |

---

Reactions of FC1=C(Br)SCCCN1

| product | barrier (kcal/mol) | reaction energy (kcal/mol) | kind |
|---|---|---|---|
| FC1=C(Br)[SH+]CCC[N-]1 | 52.9 ± 0.6 | 42.3 ± 0.7 | hydrogen shift |
| FC1=[NH+][CH-]CCSC1Br | 55.2 ± 0.6 | 30.7 ± 0.6 | hydrogen shift |
| C=CCSC(Br)C(=N)F | 55.3 ± 0.6 | 5.7 ± 0.7 |  |
| BrC1=C=NCCCS1.F | 60.6 ± 0.6 | 29.6 ± 0.6 | loss of hydrogen fluoride |
| C=CCS/C(Br)=C(\N)F | 78.2 ± 0.7 | 8.2 ± 0.6 |  |
| CC1CNC(F)=C(Br)S1 | 91.9 ± 0.6 | -2.8 ± 0.6 |  |
| C=N/C(F)=C(/Br)SCC | 103.5 ± 0.6 | 14.4 ± 0.6 |  |

---

Reactions of C=NO/C(C)=C/O

| product | barrier (kcal/mol) | reaction energy (kcal/mol) | kind |
|---|---|---|---|
| C#N.CC(=O)CO | 18.7 ± 0.5 | -41.3 ± 0.5 | loss of hydrogen cyanide |
| C=NC(O)C(C)=O | 22.3 ± 2.1 | -48.2 ± 0.5 | [1,3] shift of a group |
| C=NOC(C)C=O | 65.1 ± 0.5 | -9.7 ± 0.5 | [1,3] hydrogen shift |
| C=C=CO.CN=O | 73.5 ± 0.5 | 43.7 ± 0.5 |  |

---

Reactions of OCC1CNN1

| product | barrier (kcal/mol) | reaction energy (kcal/mol) | kind |
|---|---|---|---|
| C=N.N=CCO | 46.3 ± 2.0 | -13.5 ± 0.4 | retro-[2+2] cycloaddition |
| C=C1CNN1.O | 77.8 ± 0.4 | 8.7 ± 0.4 | loss of water |

---

Reactions of CC(=O)CC(O)c1ccc(C(F)(F)F)cc1

| product | barrier (kcal/mol) | reaction energy (kcal/mol) | kind |
|---|---|---|---|
| C=C(C)O.O=Cc1ccc(C(F)(F)F)cc1 | 38.8 ± 1.1 | 25.4 ± 1.1 |  |
| CC(C)=O.O=Cc1ccc(C(F)(F)F)cc1 | 74.6 ± 2.3 | 14.4 ± 1.1 | loss of acetone |

---

Reactions of CC/C(C)=C/N=C\S

| product | barrier (kcal/mol) | reaction energy (kcal/mol) | kind |
|---|---|---|---|
| CCC(C)/C=N\C=S | 27.5 ± 0.6 | 1.0 ± 0.6 | [1,5] hydrogen shift |
| C=C(/C=N\CS)CC | 47.4 ± 0.6 | 11.5 ± 0.6 | [1,5] hydrogen shift |
| CCC1(C)CN=CS1 | 50.5 ± 2.1 | -17.8 ± 0.6 |  |
| CC[C@@]1(C)C=N[C@H]1S | 55.1 ± 0.6 | 12.2 ± 0.6 | ring closure (ring of 4) |
| CC/C(C)=C/NC=S | 63.2 ± 0.6 | -9.2 ± 0.6 |  |

---

Reactions of N#CCC(O)CC(=O)CCF

| product | barrier (kcal/mol) | reaction energy (kcal/mol) | kind |
|---|---|---|---|
| C=C(O)CCF.N#CCC=O | 41.3 ± 0.8 | 31.1 ± 0.8 |  |
| N#CC[C@@H]1C[C@](O)(CCF)O1 | 54.5 ± 0.8 | 14.1 ± 0.8 |  |
| C=C=N.O=CCC(=O)CCF | 54.7 ± 0.8 | 45.2 ± 0.8 |  |
| C=CC(=O)CC(O)CC#N.F | 58.0 ± 0.8 | 13.0 ± 0.8 | loss of hydrogen fluoride |
| N#C/C=C/CC(=O)CCF.O | 65.6 ± 0.8 | 16.7 ± 0.8 | loss of water |
| C=C=N.O=C(/C=C/O)CCF | 67.2 ± 0.8 | 48.4 ± 0.8 |  |
| N#CC/C=C/C(=O)CCF.O | 70.0 ± 0.8 | 16.7 ± 0.8 | loss of water |
| N#CCC(O)/C=C(/O)CCF | 71.2 ± 0.8 | 12.2 ± 0.8 | [1,3] hydrogen shift |
| CC#N.O=CCC(=O)CCF | 96.5 ± 0.8 | 17.4 ± 0.8 |  |
| CC(=O)CCF.N#CCC=O | 96.8 ± 0.8 | 19.9 ± 0.8 |  |

---

Reactions of CC#CC(O)=S.OC1=CN=C=C1

| product | barrier (kcal/mol) | reaction energy (kcal/mol) | kind |
|---|---|---|---|
| CC#CC(=O)SC1(O)C=CN=C1 | -3.5 ± 0.8 | -81.3 ± 0.8 | addition |

---

Reactions of CCB1CCN=C1C

| product | barrier (kcal/mol) | reaction energy (kcal/mol) | kind |
|---|---|---|---|
| C=C1NCCB1CC | 68.7 ± 0.6 | 4.8 ± 0.6 | [1,3] hydrogen shift |
| CC[B-]1=CC[NH+]=C1C | 70.0 ± 0.6 | 9.8 ± 0.6 |  |